Lowest calculated barriers found (gas phase, no zero-point energy; products apart; closed-shell steps only; from a machine-learned potential)

reactant: C=CC(O)(O)F
product: C=CC(=O)O.F
barrier: 1.30 ± 0.02 eV
reaction energy: -0.18 ± 0.02 eV

reactant: C=CC(O)(O)F
product: C=CC(=O)F.O
barrier: 1.92 ± 0.02 eV
reaction energy: 0.08 ± 0.02 eV

reactant: C=CC(O)(O)F
product: C[C@H]1O[C@@]1(O)F
barrier: 2.93 ± 0.02 eV
reaction energy: 0.61 ± 0.02 eV

reactant: C=N[C@H]1CC=N[C@@H]1N
product: C/N=C/C/C=N\C=N
barrier: 2.42 ± 0.02 eV
reaction energy: 0.61 ± 0.02 eV

reactant: C=N[C@H]1CC=N[C@@H]1N
product: NC1=N[C@@H]2CN[C@H]1C2
barrier: 2.66 ± 0.02 eV
reaction energy: -0.61 ± 0.02 eV

reactant: C=N[C@H]1CC=N[C@@H]1N
product: CN1[C@H]2C[C@@H]1N=C2N
barrier: 2.70 ± 0.03 eV
reaction energy: 0.83 ± 0.02 eV

reactant: C=N[C@H]1CC=N[C@@H]1N
product: N/C=N\C1CC=NC1
barrier: 2.73 ± 0.03 eV
reaction energy: -0.34 ± 0.02 eV

reactant: C=N[C@H]1CC=N[C@@H]1N
product: C=NC(C=N)CC=N
barrier: 2.78 ± 0.02 eV
reaction energy: 0.67 ± 0.02 eV

reactant: C=N[C@H]1CC=N[C@@H]1N
product: C=CN1CN=CC1N
barrier: 2.93 ± 0.02 eV
reaction energy: 0.18 ± 0.02 eV

reactant: C=N[C@H]1CC=N[C@@H]1N
product: C=NCC/C=N\C=N
barrier: 4.01 ± 0.02 eV
reaction energy: 0.73 ± 0.02 eV

reactant: N=C1CC(N=O)O1
product: C=C=N.O=CN=O
barrier: 2.20 ± 0.02 eV
reaction energy: 1.27 ± 0.09 eV

reactant: N=C1CC(N=O)O1
product: [NH-]C1=CC([NH+]=O)O1
barrier: 2.20 ± 0.02 eV
reaction energy: 1.44 ± 0.09 eV

reactant: N=C1CC(N=O)O1
product: N=C1CON=CO1
barrier: 2.32 ± 0.10 eV
reaction energy: -1.01 ± 0.02 eV

reactant: N=C1CC(N=O)O1
product: C=CN=O.N=C=O
barrier: 2.36 ± 0.09 eV
reaction energy: -0.31 ± 0.02 eV

reactant: N=C1CC(N=O)O1
product: N=C1C/C(=N\O)O1
barrier: 2.78 ± 0.02 eV
reaction energy: -0.67 ± 0.02 eV

reactant: N=C1CC(N=O)O1
product: NC1=CC(N=O)O1
barrier: 3.83 ± 0.02 eV
reaction energy: 0.63 ± 0.02 eV

reactant: N=C1CC(N=O)O1
product: CC(N=O)OC#N
barrier: 3.84 ± 0.02 eV
reaction energy: 0.09 ± 0.02 eV